[R]CC(=O)O with formonitrile oxide: computed barriers against R (gas phase, no zero-point energy; relative to separate molecules; lowest routes found; from a machine-learned potential)

R = aminomethyl: C#[N+][O-].NCCC(=O)O → NCCC(=O)O/N=C\O

| R | barrier (kJ/mol) | reaction energy (kJ/mol) |
|---|---|---|
| bromo | 164 ± 2 | -119 ± 2 |
| 4-fluorophenyl | 166 ± 4 | -119 ± 4 |
| 4-methylphenyl | 167 ± 4 | -120 ± 4 |
| acetamido | 167 ± 3 | -126 ± 3 |
| mercapto | 170 ± 2 | -121 ± 2 |
| aminomethyl | 171 ± 3 | -133 ± 3 |
| H | 172 ± 2 | -119 ± 2 |
| cyclopropyl | 175 ± 3 | -118 ± 3 |
| phenyl | 177 ± 4 | -118 ± 4 |
| chloromethyl | 180 ± 3 | -116 ± 3 |
| carboxymethyl | 180 ± 3 | -122 ± 3 |